Computed activation energies (gas phase, no zero-point energy; from a machine-learned potential)

reactant: CC(=[O:1])[C:2](C)(C)[S:3][PH2:4]
product: CC([OH:1])=[C:2](C)C.[S:3]=[PH:4]
bonds: broken C2–S3, P4–H5; formed O1–H5
barrier: 28.9 ± 0.6 kcal/mol

reactant: CC(C)(S[PH2:3])[C:1](C)=[O:2]
product: CC1(C)S[PH:3][C:1]1(C)[OH:2]
bonds: broken P3–H4; formed C1–P3, O2–H4
barrier: 49.6 ± 2.1 kcal/mol

reactant: CC(C)(SP)C([CH3:1])=[O:2]
product: CC(C)(SP)C(=[CH2:1])[OH:2]
bonds: broken C1–H3; formed O2–H3
barrier: 69.5 ± 0.6 kcal/mol

reactant: C[C:1](=O)[C:2](C)(SP)[CH3:3]
product: C[C:2](SP)=[CH2:3].C[CH:1]=O
bonds: broken C1–C2, C3–H4; formed C1–H4
barrier: 85.9 ± 0.6 kcal/mol